Substituent effects on [R]C#N with phenol ([4+2] cycloaddition), calculated (gas phase, electronic energies; relative to separate molecules; lowest routes found; from a machine-learned potential, ±0.7 kcal/mol)

R = amino: N#CN.Oc1ccccc1 → NC1=N[C@H]2C=C[C@@H]1C(O)=C2

barrier, kcal/mol
N#CCl.Oc1ccccc1 → OC1=C[C@H]2C=C[C@@H]1C(Cl)=N2: 41.0
CSC#N.Oc1ccccc1 → CSC1=N[C@H]2C=C[C@@H]1C(O)=C2: 47.6
N#CO.Oc1ccccc1 → OC1=C[C@H]2C=C[C@@H]1C(O)=N2: 40.4
N#CN.Oc1ccccc1 → NC1=N[C@H]2C=C[C@@H]1C(O)=C2: 45.2
CCC#N.Oc1ccccc1 → CCC1=N[C@H]2C=C[C@@H]1C(O)=C2: 47.6